Ring closure (ring of 6): 5 computed examples (gas phase, no zero-point energy; closed-shell steps only)

barrier, reaction energy in kcal/mol
- C=C([SiH3])/C(C)=N\C=N\C → CC1=C([SiH3])CN(C)C=N1: 16.2 ± 0.6, -19.4 ± 0.6
- C#CC1=C(N=C)CSC1 → C1=CCN=C2CSCC=12: 30.3 ± 0.6, 8.7 ± 0.7
- C=C=C=C(C=C)CC → CCC1=CCCC#C1: 45.6 ± 0.4, 15.9 ± 0.3
- C=C/C=C1/SC(=S)C1=O → S=C1SC2=C1OCC=C2: 31.8 ± 0.6, 14.6 ± 0.6
- C=C(Br)C1=NC=COC1=C → C=C1OC2C=NC1=C(Br)C2: 64.0 ± 0.7, 44.3 ± 0.7